Computed activation energies (electronic energies, gas phase; relative to separate molecules; closed-shell steps only; machine-learned potential)

# N#CCc1cccc(CO)c1
1. OCc1cccc(C2C=N2)c1; barrier 3.40 ± 0.09 eV
2. C=O.N#CCc1ccccc1; barrier 3.96 ± 0.03 eV  (loss of formaldehyde)

# N#C/C=N\C(=O)CCC#N
1. N#C/C=[NH+]\C([O-])=C\CC#N; barrier 3.15 ± 0.03 eV  ([1,3] hydrogen shift)
2. N#C/C=N\C(=O)CC=C=N; barrier 4.08 ± 0.03 eV
3. N#C/C=N\C(=O)C1CC1=N; barrier 4.16 ± 0.03 eV

# C[Si](C)(C)c1ccc(CN)cc1
1. C[Si](C)(C)C1=CCC2(C=C1)CN2; barrier 3.76 ± 0.09 eV

# C#C/C=N\C(=O)CCC#N
1. N#CCCC1=NC=C=CO1; barrier 1.46 ± 0.03 eV  (ring closure (ring of 6))
2. N#CCCC=C=CN=C=O; barrier 3.19 ± 0.03 eV  ([1,5] shift of a group)
3. C#CC1N=C2CCC(=N1)O2; barrier 3.48 ± 0.03 eV

# BC.CC(C)c1ccccc1
1. CBC1C=C(C(C)C)C=CC1; barrier 0.78 ± 0.04 eV  (addition)
2. CB[C@@H]1C=C[C@@H](C(C)C)C=C1; barrier 1.62 ± 0.04 eV  (addition)
3. CBC1C=CCC(C(C)C)=C1; barrier 1.75 ± 0.04 eV  (addition)

# C[C@H]1C(=S)SN=C[C@@H]1F
1. Cc1ccnsc1=S.F; barrier 2.33 ± 0.03 eV  (loss of hydrogen fluoride)
2. CC1=C(S)SN=CC1F; barrier 2.56 ± 0.03 eV  ([1,3] hydrogen shift)
3. CC1=C2SS2=NCC1F; barrier 2.66 ± 0.03 eV
4. CC1=C([S-])[SH+]N=CC1F; barrier 3.07 ± 0.03 eV  (hydrogen shift)
5. CC1C=C=NSC1=S.F; barrier 3.68 ± 0.03 eV  (loss of hydrogen fluoride)

# Brc1ccccc1.CBC
1. CB(C)C1C=CC(Br)=CC1; barrier 1.01 ± 0.03 eV  (addition)
2. CB(C)C1C=C(Br)C=CC1; barrier 1.04 ± 0.03 eV  (addition)
3. CB(C)C1(Br)C=CC=CC1; barrier 1.19 ± 0.03 eV  (addition)
4. CB(C)C1C=CCC=C1Br; barrier 1.80 ± 0.03 eV  (addition)
5. CB(C)C1C=CCC(Br)=C1; barrier 1.87 ± 0.03 eV  (addition)
6. CBCC1(Br)C=CCC=C1; barrier 2.75 ± 0.03 eV  (addition)

# Br.c1ccc(-c2ccccc2)cc1
1. BrC1C=C(c2ccccc2)C=CC1; barrier 1.74 ± 0.04 eV  (addition)
2. BrC1CC=CC=C1c1ccccc1; barrier 1.77 ± 0.04 eV  (addition)
3. BrC1C=CC=C(c2ccccc2)C1; barrier 1.77 ± 0.04 eV  (addition)
4. BrC1(c2ccccc2)C=CC=CC1; barrier 1.77 ± 0.05 eV  (addition)
5. BrC1C=CC(c2ccccc2)=CC1; barrier 1.86 ± 0.04 eV  (addition)
6. Br[C@H]1C=CC=C[C@@H]1c1ccccc1; barrier 1.96 ± 0.04 eV  (addition)
7. BrC1C=CC=C/C1=C1/C=CC=CC1; barrier 2.14 ± 0.10 eV  (addition)

# OB(O)c1cccc(O)c1
1. O=C1C=CC=C(B(O)O)C1; barrier 3.15 ± 0.03 eV  ([1,3] hydrogen shift)
2. O=C1C=C(B(O)O)C=CC1; barrier 3.20 ± 0.03 eV  (hydrogen shift)

# NSCC(N)=C=S
1. NC1=C([S-])[NH2+]SC1; barrier 0.42 ± 0.02 eV  (ring closure (ring of 5))
2. N=[S+]C/C(N)=C/[S-]; barrier 1.53 ± 0.09 eV  ([1,5] hydrogen shift)
3. N=C(C=S)CSN; barrier 2.32 ± 0.09 eV  ([1,3] hydrogen shift)
4. N.NC(=C=S)C=S; barrier 2.41 ± 0.02 eV  (loss of ammonia)

# NOCNCOCO
1. C=NCON.OCO; barrier 2.26 ± 0.02 eV
2. CO.NOCNC=O; barrier 3.50 ± 0.02 eV  (loss of methanol)

# COC(OC)C([SiH3])N1CC1
1. CO.CO/C=C(/[SiH3])N1CC1; barrier 3.13 ± 0.03 eV  (loss of methanol)
2. C.COC(=O)C([SiH3])N1CC1; barrier 4.17 ± 0.03 eV  (loss of methane)